Easiest reactions found, calculated (gas phase, no zero-point energy; products apart; ±0.02 eV)

product, barrier, reaction energy (eV)

**N/C(O)=C/C(N)(N)O**
NC(=O)C=C(N)N.O	0.85	-0.61  (loss of water)
N.NC(N)(O)C=C=O	1.96	0.84  (loss of ammonia)
N.NC(=O)/C=C(/N)O	2.04	-0.71  (loss of ammonia)
N.N=C(O)/C=C(/N)O	2.57	-0.06  (loss of ammonia)